Computed reactions and their energies (gas phase, no zero-point energy; relative to separate molecules; machine-learned potential, ±3 kJ/mol)

# C=CC1CCC1.C=CN(C)C

| product | reaction energy (kJ/mol) | kind |
|---|---|---|
| CN(C)CCCC=C1CCC1 | -79 | addition |
| CC(CC=C1CCC1)N(C)C | -81 | addition |